Loss of ethane, calculated (electronic energies, gas phase; closed-shell steps only)

(barrier; kcal/mol)
- CCC1[BH-]2[NH2+]C(C)(CC)C21C → CC.CCC1BNC(C)=C1C: 72.7 ± 0.8
- CCC1(S)N=NCO1 → CC.S=C1N=NCO1: 83.7 ± 0.6
- CCC(OC)/C(F)=N\O → CC.CO/C=C(/F)N=O: 83.5 ± 0.6
- CC[C@@H](O)[C@]1(C)[C@H](C)N2C[C@@H]21 → CC.C[C@@H]1N2C[C@@H]2[C@]1(C)C=O: 88.0 ± 0.8
- CCC(OC)/C(F)=N\O → CC.CO/C=C(\F)N=O: 75.4 ± 0.6
- CCC1CC(Cl)=CN1 → CC.ClC1=CN=CC1: 99.2 ± 0.6
- C/C=C(\CO)C(O)CC → C/C=C(/C=O)CO.CC: 85.5 ± 0.4
- CC[C@@H](O)N1C[C@H]1OP → CC.O=CN1CC1OP: 91.9 ± 0.6
- CC[C@@H](O)[C@H](N=N)NC → CC.CNC(C=O)N=N: 91.3 ± 0.6
- C=C(C)ONC(=O)CC → C=C(C)ON=C=O.CC: 81.5 ± 0.6